[R]C(=O)CC(=O)[O-] ([1,3] hydrogen shift): computed barriers for 24 substituents R (electronic energies, gas phase; lowest routes found; ±0.03 eV)

R = dimethylamino: CN(C)C(=O)CC(=O)[O-] → CN(C)C(=O)/C=C(\[O-])O

| R | barrier relative to R = H (eV) | reaction energy (eV) |
|---|---|---|
| H | 0.00 | -0.31 |
| methylsulfinyl | 0.01 | 0.02 |
| 4-cyanophenyl | 0.02 | 0.10 |
| 4-pyridyl | 0.02 | 0.13 |
| 4-(trifluoromethyl)phenyl | 0.03 | 0.13 |
| cyanomethyl | 0.05 | 0.04 |
| 4-chlorophenyl | 0.05 | 0.17 |
| phenyl | 0.06 | 0.22 |
| 4-fluorophenyl | 0.06 | 0.20 |
| 4-methylphenyl | 0.07 | 0.23 |
| methylsulfonyl | 0.07 | -0.05 |
| allyl | 0.07 | 0.15 |
| propargyl | 0.08 | 0.13 |
| methoxycarbonyl | 0.09 | 0.04 |
| 4-aminophenyl | 0.09 | 0.27 |
| 4-methoxyphenyl | 0.10 | 0.25 |
| tert-butyl | 0.12 | 0.26 |
| cyclobutyl | 0.14 | 0.13 |
| 2-oxopropyl | 0.15 | 0.11 |
| oxiranyl | 0.19 | 0.11 |
| carbamoyl | 0.26 | 0.29 |
| dihydroxyboryl | 0.26 | 0.08 |
| dimethylamino | 0.33 | 0.55 |
| amino | 0.41 | 0.46 |
(R = H: 1.68 eV)